Computed reactions, easiest found (gas phase, no zero-point energy; products apart; closed-shell steps only)

From CO[C@@H](N)[C@@H](Cl)C(C)(C)Br
  Br.C=C(C)[C@H](Cl)[C@H](N)OC   barrier 2.11 ± 0.03 eV; ΔE +0.96 ± 0.03 eV
  Br.COC(N)C(Cl)=C(C)C   barrier 2.16 ± 0.03 eV; ΔE +0.86 ± 0.03 eV
  CC(C)(Br)C(Cl)C=N.CO   barrier 2.50 ± 0.03 eV; ΔE +0.72 ± 0.03 eV
  CO/C=C(\Cl)C(C)(C)Br.N   barrier 2.92 ± 0.03 eV; ΔE +0.84 ± 0.03 eV

---

From CC1=C=C(N=S)N1
  CC(=N)C#CN=S   barrier 0.67 ± 0.09 eV; ΔE -1.66 ± 0.09 eV
  CC#CC12N=S1N2   barrier 0.80 ± 0.09 eV; ΔE -2.29 ± 0.09 eV
  CC1=C=C(N=[SH+])[N-]1   barrier 1.28 ± 0.09 eV; ΔE -0.11 ± 0.09 eV

---

From C=C(O)CN(CC)SC
  C=C(O)CNCC.C=S   barrier 2.36 ± 0.03 eV; ΔE +0.82 ± 0.03 eV
  C/C=N\SC.C=C(C)O   barrier 2.57 ± 0.03 eV; ΔE +0.40 ± 0.03 eV
  CCN(CC(C)=O)SC   barrier 2.63 ± 0.03 eV; ΔE -0.37 ± 0.03 eV
  C=C(O)/C=N/CC.CS   barrier 2.86 ± 0.09 eV; ΔE +0.18 ± 0.03 eV
  C#CCN(CC)SC.O   barrier 3.71 ± 0.03 eV; ΔE +1.49 ± 0.03 eV
  C=C=CN(CC)SC.O   barrier 3.92 ± 0.03 eV; ΔE +1.31 ± 0.03 eV
  CSN1CCC(C)(O)C1   barrier 4.22 ± 0.03 eV; ΔE -0.58 ± 0.03 eV
  C=C=O.CCN(C)SC   barrier 4.27 ± 0.03 eV; ΔE +0.85 ± 0.03 eV

---

From C=C(C)O/C(=C\C)OC
  C=CC1(OC)OC1(C)C   barrier 2.17 ± 0.02 eV; ΔE +0.08 ± 0.02 eV
  C=C=C.CCC(=O)OC   barrier 2.18 ± 0.02 eV; ΔE +0.13 ± 0.02 eV
  C=CC.C=CC(=O)OC   barrier 2.74 ± 0.02 eV; ΔE -0.33 ± 0.02 eV
  C=C(C)OC.CC=C=O   barrier 3.15 ± 0.02 eV; ΔE +0.42 ± 0.02 eV
  C/C=C(\O)OC.C=C=C   barrier 3.44 ± 0.02 eV; ΔE +1.40 ± 0.02 eV
  C#CC.C/C=C(\O)OC   barrier 3.46 ± 0.02 eV; ΔE +1.34 ± 0.02 eV

---

From C1C[C@@H]2C[C@H](O1)O2
  C=CCCOC=O   barrier 2.05 ± 0.01 eV; ΔE -0.76 ± 0.01 eV
  C=COCCC=O   barrier 2.12 ± 0.01 eV; ΔE -0.05 ± 0.01 eV
  OC1CC=CCO1   barrier 2.86 ± 0.01 eV; ΔE -0.67 ± 0.01 eV
  OCCC1C=CO1   barrier 3.07 ± 0.01 eV; ΔE +0.71 ± 0.01 eV
  OC1C=COCC1   barrier 3.59 ± 0.01 eV; ΔE -0.59 ± 0.01 eV
  C=C[C@@H]1C[C@H](O)O1   barrier 3.84 ± 0.01 eV; ΔE +0.13 ± 0.01 eV

---

From C=C1C=C(C)[C@@](C)([C@@H](N)S)C1
  C=C1C=C(C)[C@@](C)([C@@H]([NH3+])[S-])C1   barrier 1.43 ± 0.03 eV; ΔE +0.76 ± 0.03 eV
  C=C1C=C(C)C(C)(C=N)C1.S   barrier 1.96 ± 0.03 eV; ΔE +0.69 ± 0.03 eV
  C=C1CC(C)=C(C)C1.N=CS   barrier 2.47 ± 0.03 eV; ΔE +0.94 ± 0.03 eV
  CC1=C[C@@]2(C)C[C@]1(C)[C@H](S)N2   barrier 3.17 ± 0.03 eV; ΔE -0.05 ± 0.03 eV
  CC1=C[C@]2(C)C[C@]2([C@@H](N)S)C1   barrier 3.19 ± 0.04 eV; ΔE +0.49 ± 0.03 eV

---

From CSC#CCC(=S)S
  C[S+]=C=CCC(=S)[S-]   barrier 1.61 ± 0.09 eV; ΔE +1.58 ± 0.09 eV
  C=C=CSC.S=C=S   barrier 1.63 ± 0.03 eV; ΔE -0.22 ± 0.02 eV
  CSc1ccc(S)s1   barrier 2.01 ± 0.02 eV; ΔE -1.87 ± 0.02 eV
  CSC#CC=C(S)S   barrier 2.22 ± 0.02 eV; ΔE +0.12 ± 0.02 eV
  C=C=C(SC)C(=S)S   barrier 2.77 ± 0.09 eV; ΔE -0.07 ± 0.02 eV

---

From C=CC(Cl)(OCOC)C(C)=O
  C=C/C(Cl)=C(\C)O.COC=O   barrier 2.64 ± 0.03 eV; ΔE -0.37 ± 0.03 eV
  COCOC1(Cl)CCCC1=O   barrier 3.03 ± 0.09 eV; ΔE -0.76 ± 0.03 eV
  C=C=C(Cl)C(C)=O.COCO   barrier 3.71 ± 0.03 eV; ΔE +1.14 ± 0.03 eV
  CO[C@@H]1CC[C@](Cl)(C(C)=O)O1   barrier 4.21 ± 0.03 eV; ΔE -1.22 ± 0.03 eV